Easiest reactions found, calculated (electronic energies, gas phase; relative to separate molecules)

reactant: C/C=C(C)/C=N\C=C=CCC
product: CC/C=C1\C=NC=C(C)C1C
barrier: 150 ± 9 kJ/mol
reaction energy: -165 ± 3 kJ/mol

reactant: CN[C@H]1[C@]2(C#N)C(=O)[C@]12Cl
product: CN/C=C(\Cl)C(=C=O)C#N
barrier: 42 ± 3 kJ/mol
reaction energy: -131 ± 3 kJ/mol

reactant: CN[C@H]1[C@]2(C#N)C(=O)[C@]12Cl
product: CN/C=C(\C#N)C(Cl)=C=O
barrier: 81 ± 3 kJ/mol
reaction energy: -122 ± 3 kJ/mol

reactant: CN[C@H]1[C@]2(C#N)C(=O)[C@]12Cl
product: CNC1=C(C#N)C(=O)C1Cl
barrier: 197 ± 9 kJ/mol
reaction energy: -185 ± 3 kJ/mol

reactant: CC1(O)ON1P.[O-]C1=C2[S+]3OC23CN1
product: C[C@@](O)(N=P)O[C@]1(O)NC[C@]23O[S+]2[C-]13
barrier: 65 ± 4 kJ/mol
reaction energy: -123 ± 4 kJ/mol

reactant: CC1(O)ON1P.[O-]C1=C2[S+]3OC23CN1
product: C[C@@]1(O/C([O-])=C2/[S+]3O[C@]23CN)ON1P
barrier: 140 ± 4 kJ/mol
reaction energy: -73 ± 4 kJ/mol